Computed reactions, easiest found (gas phase, electronic energies; relative to separate molecules; products in contact; machine-learned potential, ±0.03 eV)

From N#CCC(=O)/C=C(\[O-])CCl

| product | barrier (eV) | reaction energy (eV) | kind |
|---|---|---|---|
| N#CCC(=O)C1CC1=O.[Cl-] | 1.69 | 1.11 | loss of chloride |
| N#C/C=C(O)/C=C(\[O-])CCl | 2.14 | -0.05 | [1,3] hydrogen shift |
| N#C/C=C(\[O-])CC(=O)CCl | 2.54 | 0.21 | [1,3] hydrogen shift |
| N#CCC(=O)C/C([O-])=C/Cl | 2.75 | 0.71 | [1,3] hydrogen shift |
| C=C([O-])C(C#N)C(=O)CCl | 2.77 | 0.90 | [1,3] shift of a group |
| N#CCC(=O)C/C([O-])=C\Cl | 3.03 | 0.78 | [1,3] hydrogen shift |
| N=C=CC(=O)/C=C(\[O-])CCl | 3.89 | 1.27 |  |


From C#CNOC#C.C=CC(F)NO

| product | barrier (eV) | reaction energy (eV) | kind |
|---|---|---|---|
| C#CON=C=C[C@H](C)[C@@H](F)NO | 1.09 | -1.87 | addition |
| C#CNOC(=C)C/C=C(\F)NO | 1.53 | -2.29 | addition |


From C[C@]12OC1=C(O)S[C@H]2O

| product | barrier (eV) | reaction energy (eV) | kind |
|---|---|---|---|
| CC1=C(O)C(=O)SC1O | 0.45 | -3.56 |  |
| CC1=C([O-])C(O)=[S+]C1O | 0.45 | -1.74 | ring opening |
| C[C@]12O[C@H]1C(=O)S[C@H]2O | 0.71 | -2.62 | [1,3] hydrogen shift |
| C/C(=C/O)C(=O)C(O)=S | 1.08 | -2.91 |  |